Calculated reaction path (electronic energies, gas phase; machine-learned potential, ±0.6 kcal/mol)

NNC1(F)COC1=O → NNC1(C(=O)F)CO1

Start (Å)
N 0.365 1.129 -1.764
N 0.721 0.817 -0.422
C -0.248 0.097 0.294
F -1.482 0.729 0.339
C 0.194 -0.479 1.636
O 0.114 -1.830 1.078
C -0.350 -1.379 -0.125
O -0.661 -2.001 -1.083
H -0.629 1.315 -1.824
H 0.562 0.314 -2.326
H 0.992 1.665 0.053
H 1.209 -0.247 1.941
H -0.528 -0.348 2.434

Saddle point (Å), 42.2 kcal/mol above the start
N 0.245 1.187 -1.778
N 0.444 1.145 -0.379
C 0.200 0.087 0.287
F -1.809 -0.531 0.250
C 0.414 -0.500 1.644
O 0.019 -1.787 1.128
C -0.367 -1.238 -0.150
O -0.363 -1.823 -1.201
H -0.647 1.651 -1.927
H 0.113 0.214 -2.061
H 0.829 1.985 0.027
H 1.447 -0.494 1.988
H -0.267 -0.117 2.401

Product (Å), +10.3 kcal/mol from the start
N 1.258 0.269 -1.649
N 0.686 0.863 -0.490
C -0.118 0.015 0.286
F -2.168 -1.129 0.421
C -0.016 -0.003 1.744
O 0.485 -1.100 0.982
C -1.414 -0.356 -0.374
O -1.781 -0.046 -1.453
H 0.557 0.297 -2.375
H 1.495 -0.702 -1.465
H 1.428 1.266 0.061
H 0.740 0.625 2.198
H -0.891 -0.217 2.342

Changing bonds at start, saddle and product (Å; atoms numbered as listed): C3–F4 1.39, 2.10, 2.35; O6–C7 1.37, 1.44, 2.45; C3–O6 2.11, 2.06, 1.45; F4–C7 2.44, 1.65, 1.34


CC/C(F)=C(/C)OCN → C=N.CCC(F)C(C)=O

Start (Å)
C -2.091 1.311 1.009
C -0.786 1.729 0.335
C -0.432 0.846 -0.805
F -1.313 0.930 -1.836
C 0.618 0.033 -0.940
C 0.889 -0.804 -2.147
O 1.552 0.018 0.074
C 1.695 -1.258 0.721
N 0.551 -1.713 1.444
H -2.356 2.011 1.800
H -2.000 0.319 1.448
H -2.909 1.287 0.291
H 0.041 1.709 1.041
H -0.876 2.750 -0.039
H 0.782 -1.869 -1.937
H 0.200 -0.549 -2.946
H 1.910 -0.633 -2.488
H 1.968 -2.011 -0.017
H 2.525 -1.111 1.405
H 0.280 -1.047 2.153
H -0.239 -1.859 0.831

Saddle point (Å), 37.5 kcal/mol above the start
C -2.042 1.174 1.218
C -0.769 1.451 0.428
C -0.446 0.380 -0.572
F -1.447 0.237 -1.507
C 0.858 0.115 -1.036
C 1.057 -0.535 -2.379
O 1.826 0.190 -0.224
C 1.509 -1.514 0.969
N 0.219 -1.452 1.205
H -2.256 1.992 1.904
H -1.963 0.257 1.803
H -2.894 1.064 0.549
H 0.094 1.554 1.084
H -0.877 2.396 -0.109
H 0.948 -1.618 -2.286
H 0.332 -0.189 -3.111
H 2.069 -0.325 -2.715
H 1.853 -2.127 0.150
H 2.236 -1.188 1.697
H 0.022 -0.919 2.045
H -0.318 -0.854 0.285

Product (Å), +0.7 kcal/mol from the start
C -1.971 1.100 0.770
C -0.665 1.105 -0.009
C -0.415 -0.226 -0.691
F -1.448 -0.483 -1.594
C 0.907 -0.211 -1.438
C 0.865 -0.139 -2.936
O 1.942 -0.230 -0.807
C 1.551 -1.097 2.437
N 0.288 -1.238 2.510
H -2.137 2.062 1.252
H -1.943 0.329 1.539
H -2.813 0.901 0.111
H 0.179 1.285 0.657
H -0.666 1.893 -0.766
H 0.391 -1.036 -3.332
H 0.249 0.702 -3.251
H 1.875 -0.042 -3.320
H 1.989 -0.817 1.483
H 2.224 -1.237 3.282
H 0.014 -1.499 3.456
H -0.403 -1.030 0.044

Changing bonds at start, saddle and product (Å; atoms numbered as listed): O7–C8 1.44, 2.11, 3.38; N9–H21 1.01, 1.22, 2.57; C3–H21 3.17, 1.51, 1.09